Computed reactions and their energies (gas phase, no zero-point energy; reactants and products apart; closed-shell steps only)

From NN1CCOC1O
  NNCCOC=O   ΔE = -27 ± 2 kJ/mol
  NN(C=O)CCO   ΔE = -40 ± 2 kJ/mol
  C=CN(N)C(O)O   ΔE = 16 ± 2 kJ/mol

---

From BCNC.CC1=C(S)ON1S
  CNC[BH2-]/[N+](S)=C(/C)C(=O)S   ΔE = -358 ± 3 kJ/mol
  CNCB[C@@]1(S)ON(S)[C@@H]1C   ΔE = -119 ± 3 kJ/mol  (addition)

---

From C1=NOC2=CC12.CN1CC(F)=N1
  CN1C=C(F)N1[C@@]12C[C@@H]1C=NO2   ΔE = -249 ± 4 kJ/mol  (addition)

---

From CC(C)(F)C1=CC=C=C1
  CC(C)(F)C1=CC#CC1   ΔE = 48 ± 9 kJ/mol  ([1,5] hydrogen shift)

---

From CC1CCC=C(C=S)O1
  C=CC.C=CC(=O)C=S   ΔE = 151 ± 3 kJ/mol  (retro-[4+2] cycloaddition)
  C=CCCCC(=O)C=S   ΔE = 53 ± 3 kJ/mol
  CC1CC=C/C(=C\S)O1   ΔE = 9 ± 3 kJ/mol  ([1,5] hydrogen shift)
  C/C=C/CCC(=O)C=S   ΔE = 45 ± 3 kJ/mol
  C/C=C\CCC(=O)C=S   ΔE = 48 ± 3 kJ/mol

---

From C[C@@H]1SSC[C@@]1(C)S
  C=CC(C)(S)CSS   ΔE = 76 ± 2 kJ/mol
  CC(=S)C(C)(S)CS   ΔE = 68 ± 2 kJ/mol
  C=C1CSSC1C.S   ΔE = 86 ± 2 kJ/mol  (loss of hydrogen sulfide)
  C=C(C)C(C)S(=S)S   ΔE = 106 ± 3 kJ/mol

---

From N#CC(=C=O)C1(F)NCO1
  N#CC1=C(F)NCOC1=O   ΔE = -149 ± 3 kJ/mol  ([1,3] shift of a group)
  C=N.N#CC(=C=O)C(=O)F   ΔE = -16 ± 3 kJ/mol  (retro-[2+2] cycloaddition)
  C=[NH+]C1(F)OC([O-])=C1C#N   ΔE = 54 ± 3 kJ/mol  ([1,5] shift of a group)
  C=O.N#CC(=C=O)C(=N)F   ΔE = 26 ± 3 kJ/mol  (retro-[2+2] cycloaddition)

---

From CC1CN=C1Br
  C=N/C(Br)=C/C   ΔE = 5 ± 2 kJ/mol  (ring opening)
  C=N/C(Br)=C\C   ΔE = -14 ± 2 kJ/mol  (ring opening)
  C[C@@]12CN1[C@H]2Br   ΔE = 89 ± 2 kJ/mol
  CC1C=[NH+][C-]1Br   ΔE = 171 ± 2 kJ/mol  ([1,2] hydrogen shift)

---

From C/C=C(/CC)[SiH2]C
  CCC1([SiH2]C)CC1   ΔE = 26 ± 2 kJ/mol
  C.C=CC(=[SiH2])CC   ΔE = 200 ± 2 kJ/mol  (loss of methane)

---

From CCS/C(C)=C/NS
  CCSC(C)(S)C=N   ΔE = -44 ± 2 kJ/mol  ([1,3] shift of a group)
  C=C(C=N)SCC.S   ΔE = 30 ± 2 kJ/mol  (loss of hydrogen sulfide)
  C=C.CC(=S)CNS   ΔE = 107 ± 2 kJ/mol  (loss of ethylene)
  CC/[S+]=C(\C)CN[S-]   ΔE = 108 ± 2 kJ/mol  ([1,3] hydrogen shift)
  CC/[S+]=C(/C)CN[S-]   ΔE = 108 ± 9 kJ/mol  ([1,3] hydrogen shift)
  CCSC(C)/C=N/S   ΔE = -17 ± 2 kJ/mol  ([1,3] hydrogen shift)

---

From C=C1C[C@@H]2NB[C@H]1P2
  C=C1CC=[NH+][BH-]2PC21   ΔE = 93 ± 2 kJ/mol
  C=C1C[BH-]2[NH+]=CPC21   ΔE = 141 ± 2 kJ/mol
  C[C@]12C[C@@H]3NB[C@H]1P32   ΔE = 6 ± 2 kJ/mol
  C=C1C=CPC1BN   ΔE = -20 ± 2 kJ/mol
  B=NC1CC(=C)CP1   ΔE = 81 ± 2 kJ/mol
  C=C1[C@H]2CP[C@@H]1BN2   ΔE = -4 ± 2 kJ/mol
  C=C(C)C1BN=CP1   ΔE = 111 ± 2 kJ/mol

---

From CC1CN=CC1(C)C
  CC1C=[NH+][CH-]C1(C)C   ΔE = 154 ± 2 kJ/mol  ([1,2] hydrogen shift)
  C.CC1=CN=CC1C   ΔE = 69 ± 2 kJ/mol  (loss of methane)
  C[C@@H]1CN[C@H]2C[C@@]12C   ΔE = 69 ± 2 kJ/mol